[1,2] shift of a group: 10 computed examples (gas phase, electronic energies; closed-shell steps only; ±0.7 kcal/mol)

reaction energy in kcal/mol
C[C@@H](N)C[C@](S)(Cl)N=C=N → CC(N)C/C(=N/[C-]=N)[SH+]Cl: 27.6
B[C@@](N)(C[C@@H](C)C#C)N1OO1 → C#CC(C)C[BH2-]C(N)=[N+]1OO1: 1.1
CC([O-])(/C=C\B(O)O)OO → CC(=O)C(C=[B-](O)O)OO: 20.4
Cn1[c-][n+](C)cc1[Si](C)(C)C → Cc1nc([Si](C)(C)C)cn1C: -32.4
B[C@@]1(O)C=C(Cl)[C@]1(C)OC → COC1(C)[BH2-]C(=[OH+])C=C1Cl: -21.4
C[C@@]12CC[C@]1(C#N)[C@H]2C#N → [C-]#[N+][C@]12CC[C@@]1(C)[C@@H]2C#N: 23.2
CCOCC(Br)PO → CCOCC=[PH](O)Br: 5.1
BC(=O)C(C)(O)O → CC(O)(O)[BH2-]C#[O+]: -18.6
Cn1[c-][n+](C)cc1[Si](C)(C)C → Cc1ncc([Si](C)(C)C)n1C: -33.7
O=NC1CCC1 → [O-][N+]1=CCCC1: -25.5